Calculated reaction path (gas phase, electronic energies; ±0.6 kcal/mol)

C1CC(C2CC2)=NN1 → [CH-]1CC(C2CC2)N=[NH+]1 (hydrogen shift)

Start (Å)
N -1.36 -1.26 1.38
N -1.27 -0.40 0.26
C -0.14 0.20 0.31
C 0.70 -0.22 1.49
C 0.01 -1.53 1.84
C 0.28 1.21 -0.68
C -0.62 1.52 -1.84
C 0.64 0.74 -2.08
H -1.88 -2.08 1.10
H 1.76 -0.33 1.25
H 0.61 0.51 2.29
H 0.46 -2.36 1.28
H 0.02 -1.77 2.90
H 0.88 2.02 -0.28
H -1.56 0.99 -1.88
H -0.64 2.54 -2.19
H 1.46 1.22 -2.57
H 0.54 -0.32 -2.26

Saddle point (Å), 59.2 kcal/mol above the start
N -1.40 -1.03 1.56
N -1.44 -0.13 0.59
C -0.11 0.08 0.33
C 0.68 -0.16 1.61
C -0.11 -1.43 1.82
C 0.27 1.08 -0.70
C -0.51 1.16 -1.97
C 0.88 0.60 -1.99
H -2.22 -1.59 1.72
H 1.73 -0.34 1.40
H 0.55 0.60 2.38
H 0.18 -1.35 0.27
H 0.04 -2.16 2.61
H 0.67 2.00 -0.30
H -1.33 0.47 -2.07
H -0.67 2.13 -2.40
H 1.67 1.19 -2.43
H 0.99 -0.47 -2.11

Product (Å), 26.8 kcal/mol from the start
N -1.43 -0.99 1.77
N -1.59 -0.33 0.64
C -0.22 -0.31 0.08
C 0.73 -0.64 1.26
C -0.22 -1.34 2.18
C 0.08 0.97 -0.62
C -0.40 1.16 -2.03
C 1.07 0.97 -1.75
H -2.27 -1.20 2.28
H 1.58 -1.24 0.94
H 1.12 0.28 1.73
H -0.17 -1.13 -0.65
H -0.07 -1.75 3.16
H 0.07 1.85 0.01
H -0.93 0.34 -2.48
H -0.73 2.14 -2.33
H 1.72 1.83 -1.86
H 1.51 0.03 -2.03

Changing bonds at start, saddle and product (Å; atoms numbered as listed): C5–H12 1.10, 1.59, 2.83; C3–H12 2.80, 1.47, 1.10


C=C(O)CCOCCl → CC(=O)CCOCCl ([1,3] hydrogen shift)

Start (Å)
C 0.58 -0.43 -2.79
C 0.36 0.25 -1.67
O -0.20 1.50 -1.63
C 0.66 -0.24 -0.29
C -0.61 -0.34 0.55
O -0.31 -0.93 1.82
C -0.43 -0.09 2.89
Cl 0.91 1.13 2.99
H 1.01 -1.42 -2.75
H 0.34 -0.02 -3.76
H -0.37 1.79 -2.53
H 1.12 -1.22 -0.35
H 1.35 0.44 0.20
H -1.33 -0.99 0.06
H -1.06 0.65 0.69
H -0.36 -0.68 3.79
H -1.34 0.51 2.86

Saddle point (Å), 57.7 kcal/mol above the start
C 0.60 -0.24 -2.93
C 0.20 0.20 -1.65
O -0.60 1.20 -1.77
C 0.52 -0.35 -0.30
C -0.65 -0.23 0.67
O -0.29 -0.83 1.91
C -0.35 0.01 2.99
Cl 0.95 1.27 2.96
H 0.90 -1.26 -3.12
H 1.21 0.51 -3.44
H -0.50 0.76 -2.97
H 0.84 -1.38 -0.39
H 1.37 0.22 0.09
H -1.52 -0.77 0.28
H -0.92 0.81 0.80
H -0.19 -0.57 3.88
H -1.28 0.58 3.03

Product (Å), -11.7 kcal/mol from the start
C 0.57 -0.09 -2.92
C -0.27 0.18 -1.70
O -1.31 0.80 -1.75
C 0.25 -0.37 -0.39
C -0.69 -0.10 0.76
O -0.17 -0.72 1.94
C -0.07 0.10 3.02
Cl 1.27 1.31 2.86
H 0.63 -1.16 -3.09
H 1.59 0.27 -2.77
H 0.13 0.40 -3.78
H 0.42 -1.44 -0.50
H 1.23 0.08 -0.18
H -1.68 -0.52 0.56
H -0.80 0.97 0.92
H 0.17 -0.50 3.89
H -0.97 0.70 3.18

Changing bonds at start, saddle and product (Å; atoms numbered as listed): O3–H11 0.96, 1.28, 2.52; C1–H11 2.43, 1.48, 1.09